Addition, calculated barrier (electronic energies, gas phase; relative to separate molecules; closed-shell steps only; machine-learned potential)

barrier in kJ/mol
O=CC(=O)C=O.OC#CPO>>O=CC(O)(C=O)C(O)=C=PO  21 ± 3
CN1N/C1=N/F.NCCN=S>>CN1N=C1N(F)SNCCN  38 ± 9
C=C(N)PC=O.SC1=CCNC1>>C=C(N)P[C@@H](O)[C@@H]1CNCC1=S  56 ± 4
C#CC/C=C/S.O=CN=O>>C#CCC(C=S)N(O)C=O  69 ± 9
C=CC(=O)CO.CSC=C=S>>CSC#CSCCC(=O)CO  114 ± 3
C=NC(F)Br.CC1=NCC1>>CC1(C/N=C(/F)Br)CCN1  118 ± 3
N=CSC1=CN1.OCS>>NC(SCO)SC1=CN1  118 ± 3
C=CC(F)P.CC1=CC=NC1>>CC1=C[C@@H]([C@H](C)[C@@H](F)P)N=C1  119 ± 3
CC(=S)C1NP1.CC=C=CNN>>C/C=C(\CNN)P1NC1C(C)=S  129 ± 4
C=NC(F)Br.CC1=NCC1>>C[C@@]1(CN[C@@H](F)Br)CC=N1  147 ± 3
C/N=N\C.Cc1nsc(F)c1C>>C=C1C(C)=NSC1(F)N(C)NC  152 ± 4
C=C1SPS1.C=NC1C=NC1>>CC1(C/N=C2\C=NC2)SPS1  153 ± 3
C=CC(F)P.CC1=CC=NC1>>C=C1CN=C[C@@H]1[C@H](C)[C@H](F)P  154 ± 3
CCC(Cl)C=O.FCC12C=C1N2>>CC[C@@H](Cl)[C@H](O)N1C2=C[C@@]21CF  163 ± 4
C/N=C\SSC.C=CC/N=N/N>>C=CCNN(N)C(N=C)SSC  166 ± 4
C=C(Cl)OO.OC1=NCCC1>>OO[C@@H](Cl)C[C@]1(O)CCC=N1  170 ± 3
C/C=C(/C)O.C[SiH2]C(N)=O>>CCC(C)(O)OC(=N)[SiH2]C  182 ± 3
FC1=C(Cl)CO1.NC1=NCCO1>>N[C@@]1([C@]2(F)OC[C@H]2Cl)N=CCO1  182 ± 4
C/N=N\C.Cc1nsc(F)c1C>>C=NN(C)C1(C)NSC(F)=C1C  186 ± 4
C/C=C(/C)O.C[SiH2]C(N)=O>>C=C[C@@](C)(O)[C@@](N)(O)[SiH2]C  187 ± 3
C=CC(=O)CO.CSC=C=S>>OC/C(O)=C/CCSC=C=S  226 ± 3
C=C(Cl)C=O.CCC(Br)C=N>>N=CC(Br)CCC/C(Cl)=C\O  233 ± 3
C/C=C(/C)O.C[SiH2]C(N)=O>>C=C(O)[C@@H](C)O[C@H](N)[SiH2]C  239 ± 3
C=N[Si](C)(C)Cl.N=C1N=CCP1>>C[Si](C)(Cl)/N=C/NC1=NCCP1  280 ± 4
N#C/C=C/ON.O=CSC1CN1>>N=C=C[C@@H](ON)[C@H]1N[C@@H]1SC=O  359 ± 4